Calculated barriers (gas phase, electronic energies; relative to separate molecules)

# C=C(CC)CF.S=C1NCSN1
- CCC(C)(CF)SC1=NSCN1: barrier 23.8 ± 0.8 kcal/mol
- CCC(C)(CF)SC1=NCSN1: barrier 27.1 ± 0.8 kcal/mol
- CCC(CF)CSC1=NSCN1: barrier 27.7 ± 0.8 kcal/mol
- CC/C(C)=C\F.SC1=NCSN1: barrier 42.2 ± 0.9 kcal/mol
- CCC(CF)CN1SCNC1=S: barrier 53.0 ± 0.8 kcal/mol
- CCC(CF)CN1CSNC1=S: barrier 59.0 ± 0.8 kcal/mol

# N[C@@H]1C[C@@]2(Cl)NCC(CF)=C12
- Cl.NC1CC2=NCC(CF)=C21: barrier 17.3 ± 0.8 kcal/mol
- Cl.NC1CC2=C1/C(=C/F)CN2: barrier 29.1 ± 0.8 kcal/mol
- C=C1NCC(CF)=C1C=N.Cl: barrier 37.8 ± 2.2 kcal/mol
- C=N[C@]1(Cl)C[C@@H](N)/C1=C\CF: barrier 86.9 ± 0.8 kcal/mol
- CC(N)C1=C(CF)CN=C1Cl: barrier 92.6 ± 0.8 kcal/mol
- N[C@@H]1CC2=NC[C@H](CF)[C@]21Cl: barrier 93.2 ± 0.8 kcal/mol

# CCC(F)(NN)C(C)=S
- C/C=C(\NN)C(C)=S.F: barrier 38.4 ± 0.6 kcal/mol
- CC[C@@]1(F)NN[C@@]1(C)S: barrier 40.4 ± 0.6 kcal/mol
- CC/C(F)=C(/C)S.N=N: barrier 45.5 ± 0.6 kcal/mol
- C=C(S)C(F)(CC)NN: barrier 58.5 ± 0.6 kcal/mol
- CC.CC(=S)/C(F)=N/N: barrier 103.1 ± 0.7 kcal/mol